Reactions found by calculation (gas phase, electronic energies; reactants and products apart; closed-shell steps only; from a machine-learned potential, ±0.03 eV)

C=C[C@]1(N)CCC[C@H:1]1[CH2:2][Br:3]>>C=CC1(N)CCC[C:1]1=[CH2:2].[BrH:3]
broken C1-H4, C2-Br3; formed Br3-H4
activation energy 2.42 eV; reaction energy +0.86 eV

C=[CH:1][C@]1([NH2:2])CCC[C@H]1CBr>>C=[C-:1][C@]1([NH3+:2])CCC[C@H]1CBr
broken C1-H3; formed N2-H3
activation energy 3.01 eV; reaction energy +2.96 eV

ClC1CC([NH2:3])=[CH:4]1.O=C(O)[C:1]#[C:2]O>>O=C(O)/[C:1](=[CH:2]\O)[C@H:4]1C(=[NH:3])C[C@@H]1Cl
broken N3-H5; formed C1-C4, C2-H5
activation energy 1.10 eV; reaction energy -2.75 eV

ClC1C=C([NH2:3])C1.OC#C[C:2](O)=[O:1]>>OC#C[C:2](O)([OH:1])[NH:3]C1=CC(Cl)C1
broken N3-H4; formed O1-H4, C2-N3
activation energy 1.98 eV; reaction energy +0.21 eV

NC1=C[CH:3](Cl)C1.OC(C#[C:2]O)=[O:1]>>NC1=C[C:3](Cl)([C:2](O)=C=C(O)[OH:1])C1
broken C3-H4; formed O1-H4, C2-C3
activation energy 2.49 eV; reaction energy -0.49 eV

CCC1=C[C@@H:1](O)[C@@H:2](F)[CH2:3][O:4]1>>CCC(/C=[CH:1]/O)=[O:4].F[CH:2]=[CH2:3]
broken C1-C2, C3-O4
activation energy 2.30 eV; reaction energy +1.02 eV

CCC1=C[C@@H:1](O)[C@@H:2](F)[CH2:3][O:4]1>>CCC(/C=[CH:1]\O)=[O:4].F[CH:2]=[CH2:3]
broken C1-C2, C3-O4
activation energy 2.44 eV; reaction energy +0.65 eV

CCC1=C[C@@H](O)[C@@H:1]([F:2])[CH2:3]O1>>CCC1=CC(O)[CH:1]=[CH:3]O1.[FH:2]
broken C1-F2, C3-H4; formed F2-H4
activation energy 2.61 eV; reaction energy +0.34 eV

CCC1=[CH:1][C@@H:2]([OH:3])[C@@H](F)CO1>>CCC(OCC(F)[CH:2]=[O:3])=[CH2:1]
broken C1-C2, O3-H4; formed C1-H4
activation energy 3.04 eV; reaction energy +0.68 eV

CC[C:1]1=[CH:2][C@@H]([OH:3])[C@@H](F)CO1>>CC[C@H:1]1OC[C@H](F)[C@H]2[C@@H:2]1[O:3]2
broken O3-H4; formed C1-H4, C2-O3
activation energy 3.59 eV; reaction energy +0.78 eV

CCC1=C[C@@H]([OH:1])[C@@H:2](F)CO1>>CCC1=CC([OH2+:1])[C-:2](F)CO1
broken C2-H3; formed O1-H3
activation energy 3.79 eV; reaction energy +3.73 eV

NCC(O[NH2:3])[N:2]=[CH2:1]>>NCC1O[NH:3][CH2:1][NH:2]1
broken N3-H4; formed C1-N3, N2-H4
activation energy 2.14 eV; reaction energy -0.53 eV

NOC(C[NH2:3])[N:2]=[CH2:1]>>NOC1C[NH:3][CH2:1][NH:2]1
broken N3-H4; formed C1-N3, N2-H4
activation energy 2.17 eV; reaction energy -0.45 eV

NO[CH:2](N=[CH2:1])[CH2:3][NH2:4]>>NO/[CH:2]=N\[CH3:1].[CH2:3]=[NH:4]
broken C2-C3, N4-H5; formed C1-H5
activation energy 2.27 eV; reaction energy +0.98 eV

NO[CH:2](N=[CH2:1])[CH2:3][NH2:4]>>NO/[CH:2]=N/[CH3:1].[CH2:3]=[NH:4]
broken C2-C3, N4-H5; formed C1-H5
activation energy 2.28 eV; reaction energy +0.66 eV

C=N[CH:1](CN)[O:2][NH2:3]>>C=N[C:1](CN)=[O:2].[NH3:3]
broken C1-H4, O2-N3; formed N3-H4
activation energy 3.17 eV; reaction energy -1.71 eV